Loss of water: 10 computed examples (gas phase, no zero-point energy; products apart; closed-shell steps only)

(barrier, reaction energy; eV)
O=C[C@]1(Br)N[C@H](O)[C@H]1O → O.O=C[C@]1(Br)N=C[C@H]1O: 2.70 ± 0.03, 0.90 ± 0.03
C/C=C(\S)C(C)O → C=C/C(S)=C/C.O: 3.00 ± 0.02, 0.57 ± 0.02
C=C(F)C(CS)NO → C=C(F)/N=C/CS.O: 3.37 ± 0.09, -1.14 ± 0.02
C=C(O)NCN → C=C=NCN.O: 2.90 ± 0.02, 1.00 ± 0.02
C/C=C1/CCCCC1O → C=CC1=CCCCC1.O: 2.88 ± 0.02, 0.42 ± 0.02
CN(O)C(=N)CS → CN1C(=N)C1S.O: 3.28 ± 0.09, 0.30 ± 0.02
O=C1CC=C(CCO)C1 → C=CC1=CCC(=O)C1.O: 2.98 ± 0.02, 0.36 ± 0.02
O/C(F)=C(\O)S → O.OC(F)=C=S: 2.08 ± 0.02, 1.25 ± 0.02
CCC/C(C)=C\CO → C=C=C(C)CCC.O: 3.51 ± 0.01, 0.93 ± 0.01
CO/C(C)=N/C(O)P(C)S → C=C(/N=C/P(C)S)OC.O: 2.43 ± 0.03, 0.99 ± 0.03